Calculated start, saddle point and product (electronic energies, gas phase; ±0.4 kcal/mol)

OC1(Br)N=N1 → N#N.O[C]Br (retro-[2+1] cycloaddition)

6
reactant, positions in Å
O 0.761 -0.062 0.931
C -0.007 -0.040 -0.188
Br -1.086 -1.579 -0.485
N 0.514 0.659 -1.316
N -0.448 1.212 -0.737
H 0.188 -0.114 1.703

6
transition state, 26.9 kcal/mol above the reactant
O 0.771 -0.061 0.981
C 0.324 -0.340 -0.235
Br -1.155 -1.522 -0.362
N 0.442 0.851 -1.307
N -0.534 1.285 -0.813
H 0.073 -0.135 1.644

6
product, -24.1 kcal/mol relative to the reactant
O 0.689 -0.391 1.328
C 0.713 -1.091 0.251
Br -1.075 -1.868 -0.037
N 0.068 2.057 -2.199
N -0.288 1.741 -1.211
H -0.178 -0.370 1.774

Bond lengths, start to saddle to product (Å; atoms in order): C2–N4 1.43, 1.61, 4.04; C2–N5 1.44, 1.93, 3.34